Calculated reactions, lowest barriers found (electronic energies, gas phase; relative to the pair in contact; products in contact; from a machine-learned potential, ±0.5 kcal/mol)

reaction, barrier, reaction energy (kcal/mol)
C=CC1CO1.CC#[O+] -> CC(=O)C[CH+]C1CO1 | 0.8 | -5.3
CC#[O+].O=CC1CO1 -> CC=O.O=CC1C=[O+]1 | 52.9 | +41.5
CC#[O+].N#CC1CO1 -> CC1=[O+]CC(C#N)O1 | 28.4 | -35.0
CC#[O+].N#CC1CO1 -> CC(=[OH+])N=C=C1CO1 | 43.5 | +20.3